Computed reactions and their energies (gas phase, electronic energies; reactants and products apart; closed-shell steps only; from a machine-learned potential, ±0.5 kcal/mol)

C1CC1C[OH:1].CO[CH:3]=[CH2:2] → CO[CH:3]([O:1]CC1CC1)[CH3:2] (addition): broken O1–H4; formed O1–C3, H4–C2; reaction energy -20 kcal/mol

C1CC1C[OH:1].CO[CH:3]=[CH2:2] → CO[CH2:3][CH2:2][O:1]CC1CC1 (addition): broken O1–H4; formed O1–C2, H4–C3; reaction energy -10 kcal/mol

CO[CH:4]=[CH2:3].OCC1[CH2:1][CH2:2]1 → CO[C@H:4]1[CH2:2][C@@H](CO)[CH2:1][CH2:3]1 (two become one): broken C1–C2; formed C1–C3, C2–C4; reaction energy -44 kcal/mol

---

C[CH2:1][OH:2].[SH2:3] → C[CH2:1][SH:3].[OH2:2] (exchange): broken C1–O2, S3–H4; formed C1–S3, O2–H4; reaction energy -9 kcal/mol

O[CH2:1][CH3:2].[SH2:3] → O[CH2:1][SH:3].[CH4:2] (exchange): broken C1–C2, S3–H4; formed C1–S3, C2–H4; reaction energy 0 kcal/mol

O[CH2:1][CH3:2].[SH2:3] → O[CH:1]=[CH2:2].[H:5][H:6].[SH2:3] (loss of hydrogen): broken C1–H4, C2–H5, S3–H6; formed H4–S3, H5–H6; reaction energy 33 kcal/mol

---

CO[CH2:1][O:2][NH:3]C=[NH:4] → C(=[NH:3])[NH2:4].CO[CH:1]=[O:2] (fragmentation): broken C1–H5, O2–N3; formed N4–H5; reaction energy -48 kcal/mol

---

CC(C)(C)CC(=[S:1])[O:2][CH3:3] → CC(C)(C)CC([S:1][CH3:3])=[O:2] ([1,3] shift of a group): broken O2–C3; formed S1–C3; reaction energy -14 kcal/mol

COC([CH2:1][C:3](C)(C)[CH3:4])=[S:2] → COC(=[CH2:1])[SH:2].C[C:3](C)=[CH2:4] (fragmentation): broken C1–C3, C4–H5; formed S2–H5; reaction energy 40 kcal/mol

COC([CH2:1]C(C)(C)C)=[S:2] → CO/C(=[CH:1]/C(C)(C)C)[SH:2] ([1,3] hydrogen shift): broken C1–H3; formed S2–H3; reaction energy 19 kcal/mol

CC(C)(C)C[C:3](=S)[O:2][CH3:1] → CC(C)(C)C[CH:3]=S.[CH2:1]=[O:2] (loss of formaldehyde): broken C1–H4, O2–C3; formed C3–H4; reaction energy 29 kcal/mol

CC(C)(C)[CH2:3][C:2](=S)[O:1]C → CC(C)(C)[CH:3]=[C:2]=S.C[OH:1] (loss of methanol): broken O1–C2, C3–H4; formed O1–H4; reaction energy 35 kcal/mol

CC(C)(C[C:2](=S)[O:1]C)[CH3:3] → CC1(C)C[C:2](=S)[CH2:3]1.C[OH:1] (loss of methanol): broken O1–C2, C3–H4; formed O1–H4, C2–C3; reaction energy 34 kcal/mol

---

OCCc1c[cH:1]cc[cH:2]1.[BH3:3] → OCCC1=C[CH:1]([BH2:3])C=C[CH2:2]1 (addition): broken B3–H4; formed C1–B3, C2–H4; reaction energy 1 kcal/mol

OCC[c:1]1cc[cH:2]cc1.[BH3:3] → OCC[C:1]1([BH2:3])C=C[CH2:2]C=C1 (addition): broken B3–H4; formed C1–B3, C2–H4; reaction energy 4 kcal/mol

---

OC(=C=[N:2]C=S)N=[CH2:1] → OC1=N[CH2:1][N:2](C=S)[C]1 (ring closure (ring of 5)): formed C1–N2; reaction energy -15 kcal/mol

C=NC(=C=NC=[S:2])[OH:1] → C=NC(=C=NC=[SH+:2])[O-:1] ([1,6] hydrogen shift): broken O1–H3; formed S2–H3; reaction energy 2 kcal/mol

S=CN=C=C(N=[CH2:1])[OH:2] → S=C[N+]#C/C(=N/[CH3:1])[O-:2] ([1,4] hydrogen shift): broken O2–H3; formed C1–H3; reaction energy 8 kcal/mol

---

OCCC[OH:1].[CH3:2][SH:3] → OCCC[O:1][CH3:2].[SH2:3] (exchange): broken O1–H4, C2–S3; formed O1–C2, H4–S3; reaction energy 7 kcal/mol

---

OC[SiH3:1].O[CH:3]=[O:2] → OC[SiH2:1][O:2][CH2:3]O (addition): broken Si1–H4; formed Si1–O2, H4–C3; reaction energy -30 kcal/mol

O[CH:3]=[O:2].[SiH3]C[OH:1] → O[CH:3]([O:1]C[SiH3])[OH:2] (addition): broken O1–H4; formed O1–C3, H4–O2; reaction energy -4 kcal/mol

O=[CH:2][OH:3].OC[SiH3:1] → O=[CH2:2].OC[SiH2:1][OH:3] (exchange): broken Si1–H4, C2–O3; formed Si1–O3, H4–C2; reaction energy -14 kcal/mol

O[CH2:1][SiH3:2].O[CH:4]=[O:3] → O[CH2:1][CH:4](O)[O:3][SiH3:2] (two become one): broken C1–Si2; formed C1–C4, Si2–O3; reaction energy -30 kcal/mol